Calculated reactions, lowest barriers found (gas phase, electronic energies; products apart; closed-shell steps only)

Start: CC1=C=CC=CC1C
→ Cc1ccccc1C: ΔE -320 ± 1 kJ/mol; barrier 137 ± 1 kJ/mol  ([1,5] hydrogen shift)
→ C[C@@H]1C#CC=C[C@H]1C: ΔE 61 ± 1 kJ/mol; barrier 311 ± 1 kJ/mol  ([1,5] shift of a group)

---

Start: C[C@](N)(SCCl)[C@](C)(O)C#N
→ CC(=N)SCCl.CC(O)=C=N: ΔE 187 ± 3 kJ/mol; barrier 236 ± 3 kJ/mol
→ C=C(C#N)C(C)(N)SCCl.O: ΔE 55 ± 3 kJ/mol; barrier 296 ± 3 kJ/mol  (loss of water)
→ CC(=O)C#N.CC(N)SCCl: ΔE 70 ± 3 kJ/mol; barrier 360 ± 3 kJ/mol
→ C[C@@]1(SCCl)NC(=N)[C@@]1(C)O: ΔE 37 ± 3 kJ/mol; barrier 372 ± 3 kJ/mol
→ C.CC(N)(SCCl)C(=O)C#N: ΔE 55 ± 3 kJ/mol; barrier 373 ± 3 kJ/mol  (loss of methane)

---

Start: C=C1CC[C@@]2(C)N[C@@H]12
→ C=C1[CH-][NH+]=C(C)CC1: ΔE 55 ± 2 kJ/mol; barrier 218 ± 9 kJ/mol  (ring opening)
→ C=C1CCC(C)=CN1: ΔE -60 ± 2 kJ/mol; barrier 279 ± 2 kJ/mol
→ C=C1CCC(C)=NC1: ΔE -55 ± 2 kJ/mol; barrier 280 ± 2 kJ/mol
→ C=C1CCC(=C)C1N: ΔE -14 ± 2 kJ/mol; barrier 286 ± 2 kJ/mol
→ C[C@]12CC[C@]3(C)[C@H]1N23: ΔE 33 ± 2 kJ/mol; barrier 340 ± 2 kJ/mol
→ C=C(CC)C1N=C1C: ΔE 87 ± 2 kJ/mol; barrier 421 ± 2 kJ/mol

---

Start: C/C(=C/O)C(C)(O)C(=O)O
→ C[C@]1(C=O)C(O)(O)[C@@]1(C)O: ΔE 120 ± 2 kJ/mol; barrier 128 ± 2 kJ/mol
→ C/C(C=O)=C(/C)C(=O)O.O: ΔE 39 ± 2 kJ/mol; barrier 155 ± 2 kJ/mol  (loss of water)
→ C/C(=C/O)C1(C)OC1(O)O: ΔE 111 ± 2 kJ/mol; barrier 203 ± 2 kJ/mol
→ C/C(O)=C(\C)C=O.O[C]O: ΔE 209 ± 2 kJ/mol; barrier 227 ± 2 kJ/mol
→ CC(=O)/C(C)=C\O.O.[C-]#[O+]: ΔE 63 ± 2 kJ/mol; barrier 256 ± 2 kJ/mol
→ C[C@@H]1[C@H](O)OC(=O)[C@@]1(C)O: ΔE -42 ± 2 kJ/mol; barrier 258 ± 2 kJ/mol
→ C.C/C(C=O)=C(/O)C(=O)O: ΔE 32 ± 2 kJ/mol; barrier 299 ± 2 kJ/mol  (loss of methane)
→ C=C1[C@@H](O)O[C@@H](O)[C@]1(C)O: ΔE 79 ± 2 kJ/mol; barrier 372 ± 2 kJ/mol

---

Start: C[C@@H]1NS[C@H](F)SC1=O
→ CC1C(=O)SC(F)[NH+]1[S-]: ΔE 57 ± 3 kJ/mol; barrier 245 ± 9 kJ/mol  ([1,2] shift of a group)

---

Start: C/C=C(/C=C/[SiH3])OC=N
→ CC=C=C=C[SiH3].NC=O: ΔE 97 ± 3 kJ/mol; barrier 280 ± 3 kJ/mol
→ [CH]NC(C)C(=O)/C=C/[SiH3]: ΔE 142 ± 3 kJ/mol; barrier 288 ± 3 kJ/mol  ([2,3] sigmatropic shift)
→ C=CC(=O)/C=C/[SiH3].C=N: ΔE 91 ± 3 kJ/mol; barrier 297 ± 3 kJ/mol
→ C/C=C1\OC=NC1C[SiH3]: ΔE -58 ± 3 kJ/mol; barrier 307 ± 3 kJ/mol
→ C=C/C(=C\C[SiH3])OC=N: ΔE 15 ± 3 kJ/mol; barrier 317 ± 3 kJ/mol  ([1,5] hydrogen shift)